Computed reactions, easiest found (electronic energies, gas phase; products apart; closed-shell steps only)

**O[C@H]1CSSC[C@]1(O)S**
→ O.OC1CSSCC1=S: ΔE = 10.9 ± 0.6 kcal/mol, Ea = 41.4 ± 0.6 kcal/mol  (loss of water)
→ O=C1CSSCC1O.S: ΔE = 13.2 ± 0.6 kcal/mol, Ea = 49.7 ± 0.6 kcal/mol  (loss of hydrogen sulfide)
→ CSSCC(O)C(O)=S: ΔE = 5.9 ± 0.6 kcal/mol, Ea = 81.6 ± 0.6 kcal/mol
**O[C@H]1C=CP[C@@H]1Cl**
→ Cl.OC1C=CP=C1: ΔE = 14.0 ± 0.5 kcal/mol, Ea = 53.5 ± 0.5 kcal/mol  (loss of hydrogen chloride)
→ O=C/C=C\PCCl: ΔE = 7.9 ± 0.5 kcal/mol, Ea = 92.0 ± 0.5 kcal/mol
**CCOC(O)CCN**
→ CCO.NCCC=O: ΔE = 14.9 ± 0.6 kcal/mol, Ea = 47.4 ± 0.6 kcal/mol  (loss of ethanol)
→ C=CC(O)OCC.N: ΔE = 17.9 ± 0.6 kcal/mol, Ea = 66.0 ± 0.6 kcal/mol  (loss of ammonia)
→ CCO/C=C/CN.O: ΔE = 20.6 ± 0.6 kcal/mol, Ea = 68.9 ± 0.6 kcal/mol  (loss of water)
→ C=C.NCCC(O)O: ΔE = 15.8 ± 0.6 kcal/mol, Ea = 73.7 ± 0.6 kcal/mol  (loss of ethylene)
→ CCN.CCOC=O: ΔE = 2.6 ± 0.6 kcal/mol, Ea = 92.6 ± 0.6 kcal/mol
→ CCO[C@H](O)[C@@H](C)N: ΔE = -1.1 ± 0.6 kcal/mol, Ea = 120.7 ± 0.6 kcal/mol
**CS[C@]1(C)N[C@@H](CF)O1**
→ CSC(C)=N.O=CCF: ΔE = -0.7 ± 0.7 kcal/mol, Ea = 37.0 ± 0.6 kcal/mol  (retro-[2+2] cycloaddition)
→ CSC(C)=O.N=CCF: ΔE = -8.4 ± 0.6 kcal/mol, Ea = 45.5 ± 0.6 kcal/mol  (retro-[2+2] cycloaddition)
**C=CCC([SiH3])NC**
→ C/N=C/[SiH3].C=CC: ΔE = 16.8 ± 0.5 kcal/mol, Ea = 45.8 ± 0.5 kcal/mol  (loss of propene)
→ CNC1CCC[SiH2]1: ΔE = -23.3 ± 0.5 kcal/mol, Ea = 59.1 ± 0.5 kcal/mol
→ C=C/C=C\[SiH3].CN: ΔE = 11.9 ± 0.5 kcal/mol, Ea = 64.4 ± 0.5 kcal/mol  (loss of methylamine)
→ C[C@H]1CN[C@H]([SiH3])C1: ΔE = -18.6 ± 0.5 kcal/mol, Ea = 91.9 ± 0.6 kcal/mol
→ CN1CCCC1[SiH3]: ΔE = -14.4 ± 0.5 kcal/mol, Ea = 92.0 ± 0.5 kcal/mol
→ C/N=C\[SiH3].C=CC: ΔE = 18.9 ± 0.5 kcal/mol, Ea = 101.5 ± 0.5 kcal/mol  (loss of propene)
**CC(O)N(C)C=C1CC1**
→ C/N=C\C1CC1.CC=O: ΔE = 1.5 ± 0.6 kcal/mol, Ea = 42.7 ± 0.6 kcal/mol  (loss of acetaldehyde)
→ CC=O.CNC=C1CC1: ΔE = 15.3 ± 0.6 kcal/mol, Ea = 42.9 ± 0.7 kcal/mol  (loss of acetaldehyde)
→ C/N=C\C1CC1.C=CO: ΔE = 10.8 ± 0.6 kcal/mol, Ea = 56.5 ± 0.7 kcal/mol
→ C[C@H](O)N(C)[C@@H]1[C@H]2C[C@H]21: ΔE = 13.1 ± 0.6 kcal/mol, Ea = 83.0 ± 0.6 kcal/mol
→ CCC#CN(C)C(C)O: ΔE = -1.2 ± 0.6 kcal/mol, Ea = 83.2 ± 2.1 kcal/mol
**C=CC(C)(C#CC(=C)N)C=O**
→ C#C.C=C(N)C=C=C(C)C=O: ΔE = 30.4 ± 0.8 kcal/mol, Ea = 67.5 ± 0.8 kcal/mol  (loss of acetylene)
→ C=C1C(=C=C(C)N)C1(C)C=O: ΔE = 19.0 ± 0.8 kcal/mol, Ea = 78.6 ± 0.8 kcal/mol
→ C#CC(C)(C=C)C=O.C=C=N: ΔE = 32.9 ± 0.8 kcal/mol, Ea = 97.6 ± 0.8 kcal/mol
**CC(SCCN)N(C)S**
→ C/C=[N+](\C)[S-].NCCS: ΔE = 20.8 ± 0.7 kcal/mol, Ea = 26.9 ± 0.6 kcal/mol
→ C=CSC(C)N(C)S.N: ΔE = 18.1 ± 0.6 kcal/mol, Ea = 69.4 ± 0.6 kcal/mol  (loss of ammonia)
→ C=CSCCN.CNS: ΔE = 21.9 ± 0.6 kcal/mol, Ea = 77.6 ± 0.6 kcal/mol
**CN[C@H]1C=N[C@@H](O)C1**
→ CNC(C=N)CC=O: ΔE = 9.9 ± 0.6 kcal/mol, Ea = 50.8 ± 0.6 kcal/mol
→ CNC1C=CN=C1.O: ΔE = 17.4 ± 0.6 kcal/mol, Ea = 72.5 ± 0.6 kcal/mol  (loss of water)
→ CNC(C)/C=N\C=O: ΔE = 5.0 ± 0.6 kcal/mol, Ea = 84.6 ± 0.6 kcal/mol
→ C/N=C/C=N\C(C)O: ΔE = 11.8 ± 0.6 kcal/mol, Ea = 102.0 ± 0.6 kcal/mol
**C=C=C/N=C1\CC1C**
→ C=C1C=N[C@]12C[C@H]2C: ΔE = -17.3 ± 0.6 kcal/mol, Ea = 30.8 ± 0.6 kcal/mol  (ring closure (ring of 4))
→ C=C1C=N[C@]12C[C@@H]2C: ΔE = -17.4 ± 0.6 kcal/mol, Ea = 31.2 ± 0.6 kcal/mol  (ring closure (ring of 4))
→ C=C/C=N/C1=CC1C: ΔE = -1.7 ± 0.6 kcal/mol, Ea = 71.5 ± 0.6 kcal/mol  ([1,5] hydrogen shift)
→ C=C=C/N=C/C=C/C: ΔE = -23.4 ± 0.6 kcal/mol, Ea = 75.5 ± 0.6 kcal/mol
→ C=C/C=N/C1=C(C)C1: ΔE = -7.3 ± 0.6 kcal/mol, Ea = 92.2 ± 0.6 kcal/mol  ([1,5] hydrogen shift)
**CNOC1=C(F)C1**
→ C=N.O=C1CC1F: ΔE = -43.4 ± 0.5 kcal/mol, Ea = 22.7 ± 0.6 kcal/mol
→ CNC1(F)CC1=O: ΔE = -69.0 ± 0.5 kcal/mol, Ea = 23.5 ± 2.1 kcal/mol  ([1,3] shift of a group)
**C=C/C(=C\CC)SC(C)(C)N**
→ C=CC(=S)CCC.CC(C)=N: ΔE = 13.9 ± 0.8 kcal/mol, Ea = 35.0 ± 0.8 kcal/mol
→ C/C=C/C(=C\C)SC(C)(C)N: ΔE = -2.8 ± 0.8 kcal/mol, Ea = 40.5 ± 0.8 kcal/mol  ([1,5] hydrogen shift)
→ C=C[C@H]1SC(C)(C)N[C@@H]1CC: ΔE = -12.7 ± 0.8 kcal/mol, Ea = 61.5 ± 0.8 kcal/mol